Computed reactions and their energies (gas phase, no zero-point energy; reactants and products apart; closed-shell steps only; machine-learned potential, ±0.03 eV)

From OC1CC2=CON21
1. O=CC1=NC(O)C1; ΔE -3.37 eV
2. O=CCC1=NOC1; ΔE -2.03 eV

From C=C(C=O)CC(C)N(C)OC
1. C=NC(C)CC(=C)C=O.CO; ΔE -0.79 eV
2. C=C(C=O)CC(OC)N(C)C; ΔE -1.01 eV

From CCC(=O)CS.CNCSS
1. CCC(O)(CS)N(C)CSS; ΔE -0.22 eV
2. CCC(CS)OSSCNC; ΔE 0.10 eV
3. CCC(O)(CS)CNCSS; ΔE -0.55 eV

From N[C@H]1[C@H]2[C@H](N=C=C=C(Cl)Cl)[C@@H]12
1. N[C@H]1[C@H]2C=NC#CC(Cl)(Cl)[C@H]12; ΔE -0.08 eV

From C=N/C=C(/[C@H]1O[C@@H]1[SiH3])N(C)C
1. C=N[C@H]1C(N(C)C)=CO[C@@H]1[SiH3]; ΔE -0.78 eV
2. C=N/C=C(/C(O)C=[SiH2])N(C)C; ΔE 0.28 eV
3. C=N[CH-]/C(=C1/OC1[SiH3])[NH+](C)C; ΔE 2.07 eV

From C[C@H]1C(Br)=CC[C@]1(C)Cl
1. CC1=C(C)C(Br)=CC1.Cl; ΔE 0.54 eV
2. CC1=CC=C(Br)C1C.Cl; ΔE 0.64 eV
3. CC1(C)CC=C(Br)C1Cl; ΔE 0.07 eV
4. C[C@]1(Br)C=CC[C@]1(C)Cl; ΔE -0.04 eV
5. C[C@]1(Cl)CC[C@]2(Br)C[C@@H]21; ΔE 0.24 eV